Loss of ethane, calculated (gas phase, no zero-point energy; closed-shell steps only; from a machine-learned potential, ±0.03 eV)

barrier in eV
- C=CC(Cl)(Cl)C(C)(S)CC → C=CC(Cl)(Cl)C(C)=S.CC: 3.48
- CCC(N)(S)NCN → CC.NCNC(N)=S: 3.20
- CCC(S)(CC)C(C)=O → CC.CCC(=S)C(C)=O: 3.66
- BOCC(C)(CC)CC → BO/C=C(\C)CC.CC: 5.09
- CCC(C)(O)NCF → CC.CC(=O)NCF: 3.62
- CCC(O)C(C)=C=C(C)C → CC.CC(C)=C=C(C)C=O: 3.88
- CC/C(S)=C(\Cl)CC → CC.CCC(Cl)=C=S: 3.25